Retro-[2+2] cycloaddition, calculated (electronic energies, gas phase; closed-shell steps only)

barrier in kJ/mol
CSCN1CC(N)C1>>C=CN.C=NCSC  258 ± 9
C=C1OC(OCF)N1C>>C/N=C\OCF.C=C=O  114 ± 3
C[C@@H]1PC(=O)[C@]1(C)OO>>C/C=C(/C)OO.O=C=P  170 ± 3
CP1COC1(Cl)N=O>>C/P=C(\Cl)N=O.C=O  221 ± 9
O=C=C1C(=O)C2CCCPN12>>C1=NPCCC1.O=C=C=C=O  236 ± 10
C[C@@H](C=O)[C@@]1(C)C[C@H](O)S1>>C=C(C)C(C)C=O.OC=S  215 ± 9